Calculated reactions, lowest barriers found (gas phase, no zero-point energy; relative to separate molecules; closed-shell steps only)

{
  "reactant": "C=CCCC(=O)C=[N+]([O-])[O-]",
  "reactions_kcal_mol": [
    {
      "product": "C=CCCC([O-])=C=[N+]([O-])O",
      "barrier": 60,
      "reaction_energy": 40,
      "error": 1,
      "type": "[1,3] hydrogen shift"
    },
    {
      "product": "C=CCCC(=O)C([O-])N=O",
      "barrier": 69,
      "reaction_energy": 12,
      "error": 2,
      "type": "[1,2] shift of a group"
    },
    {
      "product": "C=CCC/C([O-])=C/ON=O",
      "barrier": 83,
      "reaction_energy": 25,
      "error": 1,
      "type": "[1,2] shift of a group"
    }
  ]
}

---

{
  "reactant": "C=C=C(N)ON.Cc1n[nH][nH]c1=N",
  "reactions_kcal_mol": [
    {
      "product": "C#C[C@@](N)(ON)[C@@]1(N)NNN=C1C",
      "barrier": 38,
      "reaction_energy": -9,
      "error": 2,
      "type": "addition"
    }
  ]
}

---

{
  "reactant": "CN1O[C@@]2(C)[C@@H]1N[C@@H]2Cl",
  "reactions_kcal_mol": [
    {
      "product": "C/N=C/NC(Cl)C(C)=O",
      "barrier": 33,
      "reaction_energy": -66,
      "error": 2
    },
    {
      "product": "C/N=C\\NC(Cl)C(C)=O",
      "barrier": 40,
      "reaction_energy": -60,
      "error": 2
    },
    {
      "product": "CNO[C@@]1(C)C=N[C@@H]1Cl",
      "barrier": 53,
      "reaction_energy": -1,
      "error": 1
    }
  ]
}

---

{
  "reactant": "C=C=C1C2=C(SC)[C@@H](C)C[C@H]12",
  "reactions_kcal_mol": [
    {
      "product": "C=C(C)C1=C2C(=S)[C@@H](C)C[C@H]12",
      "barrier": 71,
      "reaction_energy": -25,
      "error": 1,
      "type": "[1,5] shift of a group"
    },
    {
      "product": "C=C=C1C2CC(C)C3[S+]([CH2-])C123",
      "barrier": 73,
      "reaction_energy": 31,
      "error": 2
    }
  ]
}